Easiest reactions found, calculated (electronic energies, gas phase; relative to separate molecules; products apart, ions in contact)

{
 "reactant": "C=CC(S)C=C.N#CSC1=CC1",
 "reactions_kcal_mol": [
  {
   "product": "C=C/C(S)=C\\CC1(SC#N)CC1",
   "barrier": 21.6,
   "reaction_energy": -58.7,
   "error": 0.8,
   "type": "addition"
  },
  {
   "product": "C=CC([S-])C=C.N#C[S+]=C1CC1",
   "barrier": 27.3,
   "reaction_energy": 23.7,
   "error": 2.2,
   "type": "hydrogen transfer between molecules"
  },
  {
   "product": "C=C[C@@H](S)[C@H](C)C1(SC#N)C=C1",
   "barrier": 39.4,
   "reaction_energy": -30.7,
   "error": 0.8,
   "type": "addition"
  }
 ]
}
{
 "reactant": "CC(=O)OC(=O)CCl.[CH2-][S+](C)C",
 "reactions_kcal_mol": [
  {
   "product": "CC(=O)[O-].C[S+](C)CC(=O)CCl",
   "barrier": -4.7,
   "reaction_energy": -26.3,
   "error": 0.9,
   "type": "substitution at carbon"
  }
 ]
}
{
 "reactant": "C[C@@H]1S[C@]1(C)P.S=C(Br)C1CP1",
 "reactions_kcal_mol": [
  {
   "product": "C[C@@H]1S[C@]1(C)PS[C@@H](Br)[C@H]1CP1",
   "barrier": 35.7,
   "reaction_energy": -30.1,
   "error": 0.8,
   "type": "addition"
  },
  {
   "product": "C[C@@H]1S[C@]1(C)PBr.S=CC1CP1",
   "barrier": 39.5,
   "reaction_energy": -18.8,
   "error": 0.8
  }
 ]
}
{
 "reactant": "C=C(C)C(O)S.O=C(O)OCO",
 "reactions_kcal_mol": [
  {
   "product": "CC(C)(OC(=O)OCO)C(O)S",
   "barrier": 35.4,
   "reaction_energy": -13.5,
   "error": 0.8,
   "type": "addition"
  }
 ]
}